Computed reactions, easiest found (gas phase, electronic energies; relative to the pair in contact; products in contact; from a machine-learned potential)

# CC(C)C#C[O-].F
  CC(C)/C=C(\[O-])F   ΔE -11.0 ± 0.5 kcal/mol, activation energy 12.5 ± 0.5 kcal/mol  (addition)
  CC(C)/C(F)=C\[O-]   ΔE 9.8 ± 0.5 kcal/mol, activation energy 64.7 ± 0.5 kcal/mol  (addition)
  C#CO.C=CC.[F-]   ΔE 55.9 ± 0.5 kcal/mol, activation energy 71.6 ± 0.5 kcal/mol  (loss of fluoride)
  C[C@H]1C[C@@H]1C=O.[F-]   ΔE 9.2 ± 0.5 kcal/mol, activation energy 72.6 ± 2.1 kcal/mol
  CC1C=C(O)C1.[F-]   ΔE 30.1 ± 0.5 kcal/mol, activation energy 97.4 ± 0.5 kcal/mol